Easiest computed reactions found for O=C(O)Cc1ccco1, by partner (electronic energies, gas phase; relative to separate molecules; ±3 kJ/mol)

| partner | products | barrier (kJ/mol) | reaction energy (kJ/mol) |
|---|---|---|---|
| ozone | O=C(O)CC1=C[C@H]2OOO[C@H]2O1 | 19 | -202 |
| 1-methoxybutadiene | C=C[C@H]1[C@H](OC)[C@H]2C=C[C@]1(CC(=O)O)O2 | 124 | -32 |
| furan | O=C(O)C[C@]12C=C[C@H](O1)[C@@H]1OC=C[C@@H]12 | 127 | -6 |
| hydroxylamine | ONC(O)(O)Cc1ccco1 | 132 | -12 |
| methanethiol | CS[C@H]1C=C[C@H](CC(=O)O)O1 | 165 | -24 |
| water | OC(O)(O)Cc1ccco1 | 176 | 0 |